Lowest calculated barriers found (gas phase, electronic energies; reactants and products apart; closed-shell steps only; machine-learned potential)

reaction, barrier, reaction energy (kcal/mol)
CC#C/C(N)=C(\C)N(C)N >> CC#CC(=N)/C(C)=N/C.N  35.7 ± 2.1  -12.5 ± 0.7
CC#C/C(N)=C(\C)N(C)N >> CC#CC(=N)/C(C)=N\C.N  42.0 ± 0.7  -9.3 ± 0.7
CN(N)[PH]#[N+][S-].OC/N=C/F >> CN(N)PN(S)C(F)/N=C\O  18.6 ± 2.1  -45.4 ± 2.1
CN(N)[PH]#[N+][S-].OC/N=C/F >> C=NC(F)N(PN(C)N)SO  28.7 ± 2.1  -30.6 ± 2.1
CC1(CF)COC1 >> C=C(C)CF.C=O  66.9 ± 2.1  9.5 ± 0.5
CC1(CF)COC1 >> CC1(F)CCOC1  77.1 ± 0.5  -23.1 ± 0.5
CC1(CF)COC1 >> C=C(C)COCF  77.7 ± 0.5  -8.0 ± 0.5
CC1(CF)COC1 >> C=C1COC1.CF  109.7 ± 0.5  30.9 ± 0.5
CSC1=CCNC1F >> CSC1=CCN=C1.F  34.7 ± 0.6  5.1 ± 0.6
CSC1=CCNC1F >> CSC1=CN=CC1.F  56.5 ± 0.6  6.7 ± 0.6
CSC1=CCNC1F >> CS[C@@]12CCN1[C@@H]2F  85.4 ± 0.6  36.5 ± 0.6
CSC1=CCNC1F >> CS/C=C/C/N=C/F  89.3 ± 0.6  14.6 ± 0.6
CCCOC(C#N)C#CCBr >> Br.C=C=C=C(C#N)OCCC  55.9 ± 0.8  16.6 ± 0.8
CCCOC(C#N)C#CCBr >> CCC=O.N=C=CC#CCBr  58.7 ± 0.8  19.9 ± 0.8
CCCOC(C#N)C#CCBr >> CCCOC1C(=N)C1=C=CBr  67.0 ± 0.8  41.0 ± 0.8
CCCOC(C#N)C#CCBr >> C=CC.N#CC(O)C#CCBr  68.3 ± 0.8  16.1 ± 0.8
CCCOC(C#N)C#CCBr >> CCCO.N#CC=C=C=CBr  69.3 ± 0.8  18.3 ± 0.8
CCCOC(C#N)C#CCBr >> CCCOC1(C#CCBr)C=N1  70.8 ± 0.8  30.8 ± 0.8
CC(C)C(C)(C)S >> C=C(C)C(C)C.S  61.2 ± 0.6  19.9 ± 0.5
CC(C)C(C)(C)S >> CC(C)=C(C)C.S  65.4 ± 0.5  19.3 ± 0.5
CC(C)C(C)(C)S >> CC(C)=S.CCC  72.6 ± 0.5  18.0 ± 0.5
CC(C)C(C)(C)S >> CC(C)C(C)CS  84.5 ± 0.5  1.5 ± 0.5
CC(C)C(C)(C)S >> C.CC(=S)C(C)C  86.3 ± 2.1  15.1 ± 0.5
C#CC(=N)C=O.COC1C=N1 >> CO[C@@H]1[C@H]2NC(C=O)=C=CN21  20.3 ± 0.8  -22.1 ± 0.8
C#CC(=N)C=O.COC1C=N1 >> C=C(C(=N)C=O)N1C=C1OC  43.8 ± 0.8  -5.6 ± 0.8
CC/C=C/C#CC(C)F >> C=CC#C/C=C/CC.F  60.7 ± 0.6  10.9 ± 0.6
CC/C=C/C#CC(C)F >> CCCC=C=C=C(C)F  71.8 ± 0.6  9.0 ± 0.6
CC/C=C/C#CC(C)F >> C/C=C/C=C=CC(C)F  79.3 ± 0.6  -3.2 ± 0.6
CC/C=C/C#CC(C)F >> CC(F)C=C=CC1CC1  81.9 ± 0.6  7.7 ± 0.6
CC/C=C/C#CC(C)F >> CCCC=C=C1CC1F  84.5 ± 0.6  23.2 ± 0.6
CC#C[C@@]12CC[C@]1(C)O2 >> C=C1CCC(=C=CC)O1  41.3 ± 0.4  -23.0 ± 0.4
CC#C[C@@]12CC[C@]1(C)O2 >> CC1=C=C2CCC2(C)O1  57.0 ± 0.4  15.9 ± 0.4
CC#C[C@@]12CC[C@]1(C)O2 >> C=C=C=C1CCC1(C)O  62.9 ± 0.4  -1.9 ± 0.4
CC#C[C@@]12CC[C@]1(C)O2 >> C=C=C=C1CCC(C)O1  72.9 ± 0.4  -17.1 ± 0.4
C/C(=C/S)N(C)O >> C/N=C(\C)C=S.O  28.0 ± 0.5  -26.1 ± 0.5
CC1=COC(S)=CC1O >> C/C(=C/O)C(O)C=C=S  47.4 ± 0.6  16.6 ± 0.6
CC1=COC(S)=CC1O >> CC1=COC(=S)CC1O  52.1 ± 0.6  -5.2 ± 0.6
CC1=COC(S)=CC1O >> Cc1ccc(=S)oc1.O  59.4 ± 0.6  -5.7 ± 0.6
CC1=COC(S)=CC1O >> C=C(S)O/C=C(/C)C=O  66.4 ± 0.6  14.5 ± 0.6
CC1=COC(S)=CC1O >> C[C@@]12COC(=S)[C@@H]1[C@H]2O  70.0 ± 0.7  2.2 ± 0.6
CC1=COC(S)=CC1O >> C[C@@]12COC(S)=C[C@@H]1O2  78.2 ± 0.6  15.5 ± 0.6
CC/C(=N\O)C(C)C >> CC/C(=[NH+]\[O-])C(C)C  55.0 ± 0.6  10.1 ± 0.6
CC/C(=N\O)C(C)C >> CCC(NO)=C(C)C  69.6 ± 0.6  15.0 ± 0.6
CC/C(=N\O)C(C)C >> CC.CC(C)C#[N+][O-]  78.0 ± 0.6  32.0 ± 0.6
CC/C(=N\O)C(C)C >> C.C=C(N=O)C(C)C  80.8 ± 0.6  35.2 ± 0.6